Partners for NCC(N)=O: lowest calculated barriers found (gas phase, no zero-point energy; relative to separate molecules; ±0.5 kcal/mol)

| partner | products | barrier (kcal/mol) | reaction energy (kcal/mol) |
|---|---|---|---|
| methanethiol | CSC(N)(O)CN | 29.7 | 0.7 |
| hydroxylamine | NCC(N)(O)ON | 36.0 | -1.3 |
| hydrogen sulfide | NCC(N)(O)S | 25.1 | 5.3 |
| hydrogen chloride | NCC(N)(O)Cl | 13.3 | 3.1 |
| 1-methoxybutadiene | CO[C@@H]1C=CC[C@@](N)(CN)O1 | 36.4 | -10.7 |